Computed reactant, transition state and product (gas phase, electronic energies; machine-learned potential, ±0.03 eV)

CC(NCO)SC(F)F → C/C=[NH+]/CO.FC(F)[S-] (dissociation)

Start (Å)
C -0.92 -0.19 2.05
C -0.33 0.06 0.68
N -1.03 -0.70 -0.31
C -0.63 -0.46 -1.68
O -1.44 -1.23 -2.54
S 1.51 -0.30 0.77
C 2.16 1.25 0.16
F 1.77 2.30 0.93
F 1.73 1.53 -1.10
H -1.99 0.03 2.03
H -0.43 0.43 2.80
H -0.79 -1.24 2.34
H -0.39 1.11 0.42
H -1.00 -1.69 -0.11
H 0.43 -0.68 -1.86
H -0.80 0.60 -1.89
H -0.90 -1.93 -2.91
H 3.25 1.20 0.16

Saddle point (Å), 1.19 eV above the start
C -1.25 0.26 1.84
C -0.95 0.30 0.40
N -0.82 -0.75 -0.31
C -0.30 -0.78 -1.69
O -0.91 -1.83 -2.36
S 2.16 -0.51 0.83
C 2.10 1.15 0.34
F 1.28 1.95 1.15
F 1.50 1.35 -0.93
H -0.36 0.65 2.34
H -1.45 -0.75 2.18
H -2.09 0.92 2.06
H -0.81 1.25 -0.10
H -0.84 -1.64 0.16
H 0.78 -0.89 -1.58
H -0.54 0.17 -2.15
H -0.27 -2.53 -2.50
H 3.05 1.67 0.29

Product (Å), +0.59 eV from the start
C -1.39 0.99 1.66
C -1.32 0.92 0.19
N -0.66 0.01 -0.41
C -0.45 -0.11 -1.86
O -0.53 -1.44 -2.22
S 1.24 -2.03 0.59
C 2.33 -0.65 0.62
F 1.88 0.36 1.46
F 2.43 -0.01 -0.61
H -0.93 1.93 1.99
H -0.86 0.16 2.12
H -2.43 1.00 1.98
H -1.82 1.66 -0.42
H -0.08 -0.76 0.14
H 0.53 0.33 -2.06
H -1.23 0.45 -2.38
H 0.19 -1.90 -1.76
H 3.35 -0.89 0.93

Bond lengths, start to saddle to product (Å; atoms in order): C2-S6 1.88, 3.25, 3.92


CC(C)CC(=O)CN → CC(C)CC1(O)CN1

Start (Å)
C 1.29 1.84 1.30
C 0.55 0.52 1.25
C 1.49 -0.64 1.57
C -0.09 0.33 -0.12
C -1.07 -0.82 -0.20
O -1.53 -1.35 0.79
C -1.45 -1.33 -1.58
N -1.49 -0.26 -2.57
H 2.08 1.87 0.55
H 0.62 2.69 1.11
H 1.75 1.99 2.28
H -0.25 0.52 1.99
H 1.93 -0.51 2.55
H 0.97 -1.59 1.55
H 2.30 -0.67 0.84
H -0.64 1.23 -0.43
H 0.66 0.19 -0.90
H -0.66 -2.02 -1.86
H -2.37 -1.90 -1.47
H -1.50 -0.65 -3.50
H -2.34 0.28 -2.48

Saddle point (Å), 2.63 eV above the start
C 1.56 1.60 1.32
C 0.49 0.54 1.07
C 1.03 -0.85 1.37
C -0.03 0.66 -0.36
C -1.10 -0.36 -0.62
O -2.19 -0.43 0.16
C -0.92 -1.51 -1.54
N -1.85 -0.43 -2.01
H 2.43 1.42 0.68
H 1.18 2.60 1.10
H 1.90 1.58 2.35
H -0.36 0.73 1.73
H 1.41 -0.91 2.39
H 0.24 -1.61 1.27
H 1.84 -1.11 0.69
H -0.46 1.65 -0.50
H 0.79 0.53 -1.07
H -0.01 -1.57 -2.12
H -1.41 -2.45 -1.32
H -1.61 0.09 -2.84
H -2.68 -0.44 -1.11

Product (Å), +0.84 eV from the start
C 1.51 1.61 1.25
C 0.45 0.53 1.01
C 1.04 -0.86 1.23
C -0.12 0.69 -0.40
C -1.19 -0.31 -0.74
O -2.20 -0.32 0.21
C -0.87 -1.54 -1.50
N -1.66 -0.44 -2.11
H 2.35 1.47 0.57
H 1.10 2.61 1.09
H 1.89 1.55 2.27
H -0.37 0.68 1.71
H 1.47 -0.94 2.22
H 0.28 -1.63 1.12
H 1.83 -1.06 0.50
H -0.55 1.69 -0.51
H 0.69 0.60 -1.13
H 0.14 -1.70 -1.83
H -1.45 -2.43 -1.30
H -1.08 0.11 -2.74
H -3.00 -0.58 -0.25

Changing bonds at start, saddle and product (Å; atoms numbered as listed): N8-H21 1.01, 1.23, 2.30; C5-N8 2.48, 1.58, 1.45; O6-H21 3.74, 1.36, 0.96